Calculated reaction energies (gas phase, no zero-point energy; products apart; closed-shell steps only; ±0.6 kcal/mol)

product, reaction energy (kcal/mol)

**O=C(CCl)CCc1ccccc1**
ClCC1=CCC2=CC=CCC2O1	29.9

**C=CC(C#CC)CS**
C=S.CC#C/C=C\C	21.5
C=CC=C=CC.C=S	24.9
CC#C[C@@H]1CS[C@H]1C	-6.6
C=C=C1[C@@H](C)[C@@H]1CS	14.6
CC1=CC(CS)=CC1	-35.9
C#C.CC=C=CCS	39.6  (loss of acetylene)
CC1=CC(CS)C=C1	-33.4

**C=N[C@@H](CO)[C@H](C)N**
C/N=C/C(C)N.C=O	19.0  (loss of formaldehyde)
C/N=C\C(C)N.C=O	24.9  (loss of formaldehyde)
C/N=C/CO.C=CN	19.8
C[C@@H]1NCN[C@H]1CO	-7.0
C=NC(=C)C(C)N.O	10.9  (loss of water)
C.C=NC(C=N)CO	18.4  (loss of methane)